Calculated reaction energies (gas phase, no zero-point energy; products apart; closed-shell steps only; ±2 kJ/mol)

Start: CC(C)(C)C/C=C/Cl
* C=C(C)C.C=CCCl, energy change +103 kJ/mol

Start: C(=C\Oc1ccccc1)/CC1CO1
* CC(=O)C/C=C/Oc1ccccc1, energy change -118 kJ/mol

Start: [N-]=[N+]=C/C=C/CC(N)=O
* N#N.NC(=O)CC1C=C1, energy change -39 kJ/mol  (loss of nitrogen)
* C=CCC=[N+]=[N-].N=C=O, energy change +96 kJ/mol  (loss of isocyanic acid)